Lowest calculated barriers found (gas phase, electronic energies; relative to separate molecules; products apart, ions in contact; closed-shell steps only)

# CCSC(=S)C1N/C1=C\N
* CCSC1=CC(=N)C(N)S1, Ea = 0.99 ± 0.03 eV; ΔE -1.66 ± 0.03 eV
* CCSC(=S)C1[NH2+]/C1=C/[NH-], Ea = 1.59 ± 0.03 eV; ΔE 1.16 ± 0.03 eV
* CCS/C(S)=C/N=C=CN, Ea = 2.04 ± 0.03 eV; ΔE 0.08 ± 0.03 eV
* CCS/C(S)=C\NC#CN, Ea = 2.58 ± 0.03 eV; ΔE 0.42 ± 0.03 eV

# C#C/C(O)=C\N.C=COC=O
* C#CC(=O)[C@@H](N)[C@H](C)OC=O, Ea = 1.07 ± 0.03 eV; ΔE -1.56 ± 0.03 eV
* C#CC(=O)C(N)CCOC=O, Ea = 1.07 ± 0.03 eV; ΔE -1.48 ± 0.03 eV
* N[C@@H]1C(O)=C=CC[C@@H]1OC=O, Ea = 1.13 ± 0.03 eV; ΔE -0.94 ± 0.03 eV
* N[C@@H]1C(O)=C=CC[C@H]1OC=O, Ea = 1.30 ± 0.03 eV; ΔE -1.13 ± 0.03 eV
* C#C/C(=C\N)OC(O)OC=C, Ea = 1.46 ± 0.03 eV; ΔE -0.24 ± 0.03 eV
* C#C/C(=C\N)OC(C)OC=O, Ea = 1.95 ± 0.03 eV; ΔE -1.18 ± 0.03 eV

# C/C(O)=C(/C#N)C(F)CO
* CC(=O)C(=C=N)C(F)CO, Ea = 1.81 ± 0.03 eV; ΔE 0.69 ± 0.03 eV
* CC(=O)[C@@H](C#N)[C@@H](F)CO, Ea = 2.66 ± 0.03 eV; ΔE -0.04 ± 0.03 eV
* C/C(O)=C1/C(=N)OCC1F, Ea = 2.74 ± 0.03 eV; ΔE -0.57 ± 0.03 eV
* C=C(O)/C(C#N)=C\CO.F, Ea = 2.78 ± 0.03 eV; ΔE 0.87 ± 0.03 eV
* C[C@@]1(O)OC[C@@H](F)C1=C=N, Ea = 3.38 ± 0.03 eV; ΔE 0.73 ± 0.03 eV
* CC(=O)[C@@]1([C@H](F)CO)C=N1, Ea = 3.39 ± 0.09 eV; ΔE 1.52 ± 0.03 eV
* C.N#CC(=C=O)C(F)CO, Ea = 4.04 ± 0.03 eV; ΔE 1.04 ± 0.03 eV

# C=C(S)[SiH2]C.NC1C=C1CCl
* C[SiH2]C(=S)C[C@@]1(CCl)C[C@@H]1N, Ea = 0.62 ± 0.03 eV; ΔE -2.20 ± 0.03 eV
* C[SiH2][C@@](C)(S)[C@@]1(CCl)C=C1N, Ea = 1.45 ± 0.03 eV; ΔE -1.27 ± 0.03 eV
* C=C([SiH2]C)SC(/C=C\N)CCl, Ea = 1.48 ± 0.09 eV; ΔE -2.40 ± 0.03 eV

# CC1NC(C#N)(C#N)S1
* C/C=[NH+]/C([S-])(C#N)C#N, Ea = 1.21 ± 0.03 eV; ΔE 0.74 ± 0.03 eV
* CC([S-])[NH+]=C(C#N)C#N, Ea = 1.36 ± 0.09 eV; ΔE 0.81 ± 0.09 eV
* C/C=[NH+]\C([S-])(C#N)C#N, Ea = 1.47 ± 0.03 eV; ΔE 0.84 ± 0.03 eV
* CC=S.N#CC(=N)C#N, Ea = 3.07 ± 0.09 eV; ΔE 0.69 ± 0.03 eV

# FC#CC1=CCO1
* C=CC(=O)C#CF, Ea = 1.21 ± 0.02 eV; ΔE -1.13 ± 0.02 eV
* FC#C[C-]1CC=[O+]1, Ea = 2.68 ± 0.02 eV; ΔE 1.81 ± 0.09 eV
* FC1=C=C=CCO1, Ea = 3.15 ± 0.02 eV; ΔE 0.32 ± 0.02 eV
* FC=C=C1C=CO1, Ea = 3.40 ± 0.02 eV; ΔE -0.42 ± 0.02 eV

# CNCC(=O)C#CCO
* O=C=C1CNCC1CO, Ea = 2.11 ± 0.03 eV; ΔE -1.16 ± 0.03 eV
* CNCC(O)=C=C=CO, Ea = 2.67 ± 0.03 eV; ΔE 0.51 ± 0.03 eV
* CNCC(O)=C=CC=O, Ea = 2.86 ± 0.03 eV; ΔE -0.29 ± 0.03 eV
* CNCC(=O)/C=C1\CO1, Ea = 3.53 ± 0.03 eV; ΔE -0.02 ± 0.03 eV
* C#CC(=O)CNC.C=O, Ea = 3.72 ± 0.03 eV; ΔE 0.90 ± 0.03 eV

# BC(=O)N=C=O
* O=C=N[BH2-]C#[O+], Ea = 0.16 ± 0.02 eV; ΔE -1.38 ± 0.02 eV
* O=C=NC1BO1, Ea = 2.19 ± 0.02 eV; ΔE -0.41 ± 0.02 eV
* O=C/N=C1\BO1, Ea = 2.74 ± 0.02 eV; ΔE 0.34 ± 0.02 eV

# C#CC/N=N/C(O)NC
* C#CCN/N=C\O.C=N, Ea = 2.34 ± 0.03 eV; ΔE 0.57 ± 0.03 eV
* C#CC/N=N/C=N/C.O, Ea = 2.61 ± 0.03 eV; ΔE 0.52 ± 0.03 eV
* C#C/C=N/NC(O)NC, Ea = 2.66 ± 0.03 eV; ΔE -0.26 ± 0.03 eV
* C#CC/N=N/C=N\C.O, Ea = 2.68 ± 0.03 eV; ΔE 0.57 ± 0.03 eV
* C#CCN/N=C(/O)NC, Ea = 3.00 ± 0.03 eV; ΔE -0.48 ± 0.03 eV

# C=CN1C(N)=CC1Br
* C=C/N=C(N)/C=C/Br, Ea = 0.96 ± 0.03 eV; ΔE -0.82 ± 0.02 eV
* C/C=[N+]1\C([NH-])=CC1Br, Ea = 1.66 ± 0.02 eV; ΔE 0.57 ± 0.02 eV
* C=C/N=C(N)\C=C/Br, Ea = 2.05 ± 0.02 eV; ΔE -0.75 ± 0.02 eV
* C/C=N\C(Br)C=C=N, Ea = 2.46 ± 0.03 eV; ΔE -0.17 ± 0.02 eV
* C#C.NC1=NC(Br)C1, Ea = 2.79 ± 0.02 eV; ΔE 1.01 ± 0.03 eV
* Br.C=CN1C=CC1=N, Ea = 2.90 ± 0.02 eV; ΔE 0.87 ± 0.03 eV

# COCC(=O)/C=C(\[O-])CCN
* C=C([O-])CC(=O)CCN.C=O, Ea = 2.97 ± 0.03 eV; ΔE 0.81 ± 0.03 eV
* COCC(=O)C/C([O-])=C\CN, Ea = 3.21 ± 0.03 eV; ΔE 0.87 ± 0.03 eV
* COC/C(C=O)=C(\[O-])CCN, Ea = 5.61 ± 0.04 eV; ΔE 0.01 ± 0.03 eV

# C=C([SiH2]O)P(C)/C=C/C
* C#C[SiH2]O.CC/C=P\C, Ea = 2.51 ± 0.03 eV; ΔE 1.64 ± 0.03 eV
* C=C1[SiH2]OC(C)CP1C, Ea = 2.54 ± 0.03 eV; ΔE -0.39 ± 0.03 eV
* C=C/C=P(/C)=C(\C)[SiH2]O, Ea = 2.62 ± 0.03 eV; ΔE 1.08 ± 0.03 eV
* C#CC.C/P=C(/C)[SiH2]O, Ea = 2.65 ± 0.03 eV; ΔE 1.72 ± 0.03 eV
* C=C1[SiH2]OC(CC)P1C, Ea = 2.71 ± 0.03 eV; ΔE -0.18 ± 0.03 eV
* C=CP(C)/C=C/C.O=[SiH2], Ea = 2.90 ± 0.03 eV; ΔE 2.08 ± 0.03 eV
* C/C=C/P(C)C1(C)O[SiH2]1, Ea = 3.30 ± 0.03 eV; ΔE 1.29 ± 0.03 eV